Calculated reactions, lowest barriers found (gas phase, electronic energies; reactants and products apart; closed-shell steps only; from a machine-learned potential)

reactant: CC(=O)c1cc(C(C)(C)C)on1
product: CC(=O)N=C=CC(=O)C(C)(C)C
reaction energy: -1.2 ± 0.8 kcal/mol
barrier: 63.8 ± 0.8 kcal/mol

reactant: CC(=O)c1cc(C(C)(C)C)on1
product: C=C(O)c1cc(C(C)(C)C)on1
reaction energy: +9.3 ± 0.8 kcal/mol
barrier: 72.6 ± 0.9 kcal/mol

reactant: CC(=O)c1cc(C(C)(C)C)on1
product: C.C=C(C)c1cc(C(C)=O)no1
reaction energy: +19.7 ± 0.8 kcal/mol
barrier: 86.9 ± 2.2 kcal/mol

reactant: CC(=O)c1cc(C(C)(C)C)on1
product: C=C=O.CC(C)(C)c1ccno1
reaction energy: +31.1 ± 0.8 kcal/mol
barrier: 93.0 ± 0.8 kcal/mol

reactant: CC(=O)c1cc(C(C)(C)C)on1
product: CC(C)(C)c1cc(CC=O)no1
reaction energy: +7.1 ± 0.8 kcal/mol
barrier: 136.8 ± 0.9 kcal/mol

reactant: COc1cc(C(N)=O)on1
product: COc1cc(C(=N)O)on1
reaction energy: +12.0 ± 0.7 kcal/mol
barrier: 47.7 ± 0.7 kcal/mol

reactant: COc1cc(C(N)=O)on1
product: COc1ccon1.N=C=O
reaction energy: +18.4 ± 0.7 kcal/mol
barrier: 83.1 ± 0.7 kcal/mol

reactant: COc1cc(C(N)=O)on1
product: COC1=NOC2(C1)NC2=O
reaction energy: +51.5 ± 0.7 kcal/mol
barrier: 97.3 ± 0.7 kcal/mol

reactant: COc1cc(C(N)=O)on1
product: COc1cc(N)on1.[C-]#[O+]
reaction energy: +17.7 ± 0.7 kcal/mol
barrier: 99.6 ± 0.7 kcal/mol

reactant: C[C@H]1[C@H](C)CCC(=O)[C@@H]1N
product: C[C@H]1[C@H](C)CC[C@]2(O)N[C@H]12
reaction energy: +21.9 ± 0.7 kcal/mol
barrier: 63.5 ± 0.7 kcal/mol

reactant: C[C@H]1[C@H](C)CCC(=O)[C@@H]1N
product: C=CC(C)CC/C(O)=C\N
reaction energy: +36.7 ± 0.7 kcal/mol
barrier: 64.0 ± 0.7 kcal/mol

reactant: C[C@H]1[C@H](C)CCC(=O)[C@@H]1N
product: C[C@H]1[C@H](C)CC=C(O)[C@@H]1N
reaction energy: +8.2 ± 0.7 kcal/mol
barrier: 75.1 ± 0.7 kcal/mol

reactant: C[C@H]1[C@H](C)CCC(=O)[C@@H]1N
product: C/C(=C\N)C(C)CCC=O
reaction energy: +22.6 ± 0.7 kcal/mol
barrier: 75.2 ± 0.7 kcal/mol

reactant: C[C@H]1[C@H](C)CCC(=O)[C@@H]1N
product: C[C@H]1[C@H]2CC[C@](O)(C2)[C@@H]1N
reaction energy: +4.6 ± 0.7 kcal/mol
barrier: 82.9 ± 0.7 kcal/mol

reactant: C[C@@](O)(OC=O)[C@@H](O)S
product: CC(=O)C(O)S.O=CO
reaction energy: +6.8 ± 0.6 kcal/mol
barrier: 19.2 ± 0.6 kcal/mol

reactant: C[C@@](O)(OC=O)[C@@H](O)S
product: CC(O)(C=S)OC=O.O
reaction energy: +14.5 ± 0.6 kcal/mol
barrier: 37.6 ± 0.6 kcal/mol

reactant: C[C@@](O)(OC=O)[C@@H](O)S
product: C[C@@]1(O)O[C@H](O)S[C@@H]1O
reaction energy: +0.6 ± 0.7 kcal/mol
barrier: 47.1 ± 0.6 kcal/mol

reactant: C[C@@](O)(OC=O)[C@@H](O)S
product: CC(O)(C=O)OC=O.S
reaction energy: +13.4 ± 0.6 kcal/mol
barrier: 51.3 ± 0.7 kcal/mol

reactant: COC(Cl)CN1OCC=C1O
product: COC(Cl)C/N=C(\O)CC=O
reaction energy: -48.0 ± 0.8 kcal/mol
barrier: 37.9 ± 2.2 kcal/mol

reactant: COC(Cl)CN1OCC=C1O
product: COC(Cl)C/N=C(/O)CC=O
reaction energy: -46.4 ± 0.8 kcal/mol
barrier: 45.8 ± 2.1 kcal/mol

reactant: COC(Cl)CN1OCC=C1O
product: COC(Cl)CN1OCCC1=O
reaction energy: -22.6 ± 0.8 kcal/mol
barrier: 55.8 ± 0.8 kcal/mol

reactant: COC(Cl)CN1OCC=C1O
product: COC(Cl)/C=N\C(O)=C/CO
reaction energy: -23.0 ± 0.8 kcal/mol
barrier: 66.5 ± 0.8 kcal/mol

reactant: C#Cc1cc(CF)no1
product: C#CC(=O)/C=C1\NC1F
reaction energy: +16.8 ± 0.6 kcal/mol
barrier: 72.0 ± 0.7 kcal/mol

reactant: C=C(N)CCCl.FC1=NCC1
product: N=C(CCCl)CC1(F)CCN1
reaction energy: -25.0 ± 0.8 kcal/mol
barrier: 18.0 ± 0.8 kcal/mol

reactant: C=C(N)CCCl.FC1=NCC1
product: F.N=C(CCCl)CC1=NCC1
reaction energy: -10.6 ± 0.8 kcal/mol
barrier: 32.9 ± 0.8 kcal/mol

reactant: C=C(N)CCCl.FC1=NCC1
product: CC(N)(CCCl)N1CC=C1F
reaction energy: -6.0 ± 0.8 kcal/mol
barrier: 36.8 ± 0.8 kcal/mol

reactant: C=C(N)CCCl.FC1=NCC1
product: C=C(CCCl)NC1(F)CCN1
reaction energy: -19.2 ± 0.8 kcal/mol
barrier: 45.0 ± 0.8 kcal/mol

reactant: CC(=O)c1cc(C(F)(F)F)no1
product: C=C(O)c1cc(C(F)(F)F)no1
reaction energy: +9.6 ± 0.8 kcal/mol
barrier: 70.1 ± 0.8 kcal/mol

reactant: CC(=O)c1cc(C(F)(F)F)no1
product: C=C=O.FC(F)(F)c1ccon1
reaction energy: +29.4 ± 0.8 kcal/mol
barrier: 89.5 ± 0.8 kcal/mol

reactant: CC(=O)c1cc(C(F)(F)F)no1
product: CC(=O)C=C=C(N=O)C(F)(F)F
reaction energy: +58.8 ± 0.8 kcal/mol
barrier: 115.5 ± 0.8 kcal/mol